[R]c1ccco1 with hydroxylamine (addition): computed barriers for 5 substituents R (electronic energies, gas phase; relative to separate molecules; closed-shell steps only; lowest routes found; ±0.7 kcal/mol)

R = propynyl: CC#Cc1ccco1.NO → CC#CC1=CCC(ON)O1

barrier, reaction energy (kcal/mol)
formyl: 54.1, -3.5
propynyl: 54.4, -6.3
trimethylsilyl: 56.8, -5.8
isopropenyl: 56.9, -7.2
dihydroxyboryl: 59.6, -3.2